Calculated reaction energies (electronic energies, gas phase; products apart; ±0.6 kcal/mol)

# C/C=C(\P)CC1[SiH2]S1
  C/C=C(P)/C=C/[SiH2]S   ΔE -11 kcal/mol
  C/C=C(\P)CC([SiH3])=S   ΔE 19 kcal/mol
  CC1[SiH2]S1.CC=C=P   ΔE 30 kcal/mol